Calculated relative energies of isomers, kcal/mol (electronic energies, gas phase; best shapes found; from a machine-learned potential, ±0.6 kcal/mol)

| isomer | energy |
|---|---|
| CC1=CC(NN)OC1 | 0.0 |
| CC(C#CNN)CO | 31.9 |
| C[C@H]1CO[C@@H]1[C]NN | 47.2 |
| CC(/C=[C-]/[NH+]=N)CO | 48.7 |